Calculated relative energies of isomers, kcal/mol (electronic energies, gas phase; best shapes found; ±0.6 kcal/mol)

NCCCC(N)(F)CO  0.0
NCCC(N)(CO)CF  12.2
NC[CH-]C([NH3+])(CO)CF  77.4

---

CS(=O)(=O)CCC(=O)[O-]  0.0
COC(=O)CCS(=O)[O-]  14.9
CS(=O)(=O)C/C=C(\[O-])O  17.0
CS(=O)([O-])=CCC(=O)O  21.6
C=S(=O)(O)CCC(=O)[O-]  51.0

---

C=C(N)C1(O)CCOC1  0.0
C=C(N)C(=O)COCC  3.9
C=CC(O)(CO)C(=C)N  8.4
CC(=[NH2+])C1([O-])CCOC1  32.5

---

C#CC(Cc1ccc(OC)cc1)C(=O)[O-]  0.0
C#C/C(Cc1ccc(OC)cc1)=C(/[O-])O  9.1
COc1ccc(CC2[C-]=COC2=O)cc1  20.6

---

C#CCC(C)C(=O)[O-]  0.0
[C-]#CCC(C)C(=O)O  21.4
CC1C[C-]=COC1=O  24.3
C#CC/C(C)=C(\[O-])O  24.9
C=C=CO/C([O-])=C\C  37.0

---

C[C@H]1CC=NC[C@@H]1C=O  0.0
C[C@H]1C[C@H]2N=C[C@@H]1CO2  0.7
C[C@H]1C=CN=C[C@@H]1CO  9.9

---

CC1=C(C)C2(CC2)S1  0.0
CC(=S)C(C)=C1CC1  4.0
C/C(S)=C(\C)C1=CC1  22.6

---

Fc1nc(Cl)cs1  0.0
FC1=NC(Cl)C1=S  36.9
FC1=N[C@@]2(Cl)S[C@@H]12  53.9
F[C@]12N=C(Cl)[C@H]1S2  56.4

---

C#C/C(C)=N\CN[SiH3]  0.0
C#CC1(C)NCN1[SiH3]  16.2
C=C=C(C)NCN=[SiH2]  22.9

---

C=C(F)C(=O)CN  0.0
N[C@H]1C[C@H](F)C1=O  7.1
C=C(F)/C(O)=C\N  7.4
C/C(F)=C(/[O-])C=[NH2+]  17.1
C=C(F)C1(O)CN1  19.9